Computed reactant, transition state and product (gas phase, no zero-point energy; machine-learned potential, ±0.6 kcal/mol)

C=C(CBr)C(=C)[SiH](C)S → C[SiH](S)C1=C(CBr)CC1 (ring closure (ring of 4))

Reactant (Å):
C 1.17 -2.05 -0.92
C 1.11 -0.89 -0.25
C 1.94 -0.71 0.98
Br 0.96 -1.22 2.61
C 0.26 0.24 -0.70
C 0.29 0.60 -1.99
Si -0.89 1.12 0.50
C -2.29 0.01 1.02
S -1.82 2.80 -0.43
H 1.81 -2.85 -0.59
H 0.55 -2.22 -1.79
H 2.82 -1.35 0.97
H 2.23 0.32 1.15
H 0.95 0.11 -2.69
H -0.34 1.40 -2.37
H -0.10 1.60 1.65
H -2.92 -0.22 0.16
H -1.90 -0.92 1.42
H -2.91 0.49 1.78
H -0.70 3.53 -0.52

Transition state (Å), 40.2 kcal/mol above it:
C 1.11 -1.76 -1.16
C 1.09 -0.81 -0.09
C 1.87 -0.91 1.16
Br 0.91 -1.97 2.51
C 0.26 0.21 -0.53
C 0.30 0.05 -1.95
Si -0.83 1.30 0.51
C -2.35 0.43 1.11
S -1.52 2.97 -0.64
H 1.99 -2.36 -1.39
H 0.18 -2.19 -1.47
H 2.81 -1.43 1.02
H 2.04 0.06 1.63
H 1.25 0.14 -2.44
H -0.57 0.23 -2.59
H -0.01 1.75 1.66
H -2.96 0.08 0.27
H -2.06 -0.44 1.70
H -2.97 1.09 1.72
H -0.30 3.36 -1.02

Product (Å), at 3.9 kcal/mol:
C 0.98 -1.70 -1.25
C 1.07 -0.90 0.02
C 1.93 -1.05 1.21
Br 1.46 -2.69 2.18
C 0.11 -0.00 -0.31
C -0.12 -0.68 -1.67
Si -0.67 1.43 0.54
C -2.49 1.15 0.81
S -0.55 3.18 -0.69
H 1.87 -1.71 -1.87
H 0.63 -2.73 -1.12
H 2.98 -1.17 0.96
H 1.80 -0.23 1.92
H 0.13 -0.07 -2.53
H -1.12 -1.10 -1.80
H 0.03 1.66 1.82
H -2.98 0.91 -0.14
H -2.64 0.31 1.49
H -2.97 2.03 1.23
H 0.79 3.15 -0.80

Changing bonds at start, saddle and product (Å; atoms numbered as listed): C1-C6 2.99, 2.14, 1.56